Computed reactions and their energies (electronic energies, gas phase; reactants and products apart; ±0.6 kcal/mol)

# CC(C)C(O)(S)CO

| product | reaction energy (kcal/mol) | kind |
|---|---|---|
| CC(C)C(=S)CO.O | 15 | loss of water |
| CC(C)C(=O)CO.S | 9 | loss of hydrogen sulfide |
| CCC.OCC(O)=S | 13 |  |
| CC(C)/C(S)=C\O.O | 14 | loss of water |
| CC(C)C(O)=S.CO | 12 | loss of methanol |

# CBC.N=Cc1ccncc1

| product | reaction energy (kcal/mol) | kind |
|---|---|---|
| CB(C)C1C=NC=C/C1=C/N | -7 | addition |